Loss of hydrogen: 12 computed examples (electronic energies, gas phase; products apart, ions in contact; closed-shell steps only; from a machine-learned potential)

(barrier, reaction energy; kcal/mol)
- OC#CC1CC1 → O=C=C=C1CC1.[H][H]: 87.9 ± 0.2, 29.8 ± 0.2
- NBCN → N=BCN.[H][H]: 81.0 ± 0.3, 40.6 ± 0.3
- CCOB(O)O → OB1OCCO1.[H][H]: 118.6 ± 0.7, 38.1 ± 0.4
- OCCOB(O)O → O/C=C\OB(O)O.[H][H]: 105.1 ± 0.5, 30.4 ± 0.5
- CC(CC1(O)[BH2-][OH+]1)=C(O)O → CC(CC1(O)BO1)=C(O)O.[H][H]: 45.0 ± 0.7, 14.2 ± 0.7
- CCCOB(O)O → C/C=C\OB(O)O.[H][H]: 113.4 ± 0.5, 30.2 ± 0.5
- SC1=C(Cl)CNC1 → Sc1c[nH]cc1Cl.[H][H]: 64.3 ± 0.5, 12.1 ± 0.5
- CC#C[SiH2]CCBr → C=C=C=[SiH]CCBr.[H][H]: 79.0 ± 0.5, 63.8 ± 0.5
- N#[N+]CC(F)F → N#[N+]C=C(F)F.[H][H]: 101.4 ± 0.4, 41.8 ± 0.4
- C1=NPCC1 → C1=CN=PC1.[H][H]: 47.8 ± 0.3, 30.5 ± 0.3
- SC1=C(Cl)CNC1 → S=C1CNC=C1Cl.[H][H]: 76.5 ± 0.5, 21.6 ± 0.5
- COCCOB(O)O → COC1COB(O)O1.[H][H]: 94.7 ± 0.6, 19.0 ± 0.6